Calculated reactions, lowest barriers found (gas phase, no zero-point energy; products apart; closed-shell steps only; machine-learned potential)

reaction, barrier, reaction energy (kcal/mol)
N#CC(=O)C(S)CO -> N#C[C@]1(O)S[C@H]1CO | 40.9 ± 0.6 | +6.5 ± 0.6
N#CC(=O)C(S)CO -> N=C1OCC(S)C1=O | 64.2 ± 0.6 | -6.2 ± 0.6
N#CC(=O)C(S)CO -> N#C/C(O)=C(\S)CO | 69.0 ± 0.6 | +3.3 ± 0.6
C=C1CC[C@H]1S[C@H](C)O -> C[C@@H]1O[C@@]2(C)CC[C@H]2S1 | 49.4 ± 0.6 | -19.1 ± 0.6
C=C1CC[C@H]1S[C@H](C)O -> C=C1CCC1S.CC=O | 49.9 ± 0.6 | +14.1 ± 0.6
C=C1CC[C@H]1S[C@H](C)O -> C=CSC1CCC1=C.O | 69.7 ± 0.6 | +15.4 ± 0.6
O=C(c1ccncc1)C1CC1 -> C/C=C/C(=O)c1ccncc1 | 61.8 ± 2.2 | -6.4 ± 0.8
O=C(c1ccncc1)C1CC1 -> C=C/C=C(\O)c1ccncc1 | 63.8 ± 2.2 | +1.9 ± 0.8
O=C(c1ccncc1)C1CC1 -> OC(=C1CC1)c1ccncc1 | 74.4 ± 0.8 | +20.6 ± 0.8
O=C(c1ccncc1)C1CC1 -> C=C(C)C(=O)c1ccncc1 | 76.1 ± 2.2 | -5.8 ± 0.8
CCC(O)C(C)(C)O -> C/C=C/C(C)(C)O.O | 68.3 ± 0.3 | +14.6 ± 0.3
CCC(O)C(C)(C)O -> C=C(C)C(O)CC.O | 71.6 ± 0.3 | +17.0 ± 0.3
CCC(O)C(C)(C)O -> C.CCC(O)C(C)=O | 84.9 ± 0.3 | +7.5 ± 0.3
CCC(O)C(C)(C)O -> CC.CC(C)(O)C=O | 88.1 ± 0.3 | +13.8 ± 0.3
CCC(O)C(C)(C)O -> CC(C)O.CCC=O | 93.3 ± 0.3 | +17.4 ± 0.3
BC1=C(C(=O)C(=O)Cl)C1 -> O=C(Cl)C1=[O+][BH2-]C2=C1C2 | 8.9 ± 0.6 | +3.7 ± 0.6
BC1=C(C(=O)C(=O)Cl)C1 -> O=C(Cl)C1=C([BH2-]C#[O+])C1 | 36.1 ± 0.6 | -23.8 ± 0.6
BC1=C(C(=O)C(=O)Cl)C1 -> O=C(Cl)C(=O)[C@]12B[C@H]1C2 | 46.2 ± 0.7 | -23.5 ± 0.6
BC1=C(C(=O)C(=O)Cl)C1 -> B=C=C(C)C(=O)C(=O)Cl | 61.0 ± 2.1 | -4.6 ± 0.6
BC1=C(C(=O)C(=O)Cl)C1 -> OC1=C2C=C2[BH2-][O+]=C1Cl | 62.2 ± 0.7 | -10.6 ± 0.6
C=C=C(/C=C(/C)N)C(=S)PC -> C=C/C(=C\C(C)=N)C(=S)PC | 23.2 ± 0.8 | -8.4 ± 0.8
C=C=C(/C=C(/C)N)C(=S)PC -> C=CC(/C=C(/C)N)=C1/SP1C | 29.8 ± 2.2 | -25.7 ± 0.8
C=C=C(/C=C(/C)N)C(=S)PC -> CPC(=S)C1=C(C)C1C(C)=N | 49.3 ± 0.8 | +12.4 ± 0.8
C=C=C(/C=C(/C)N)C(=S)PC -> CPC(=S)c1cc(C)[nH]c1C | 57.8 ± 0.8 | -48.2 ± 0.8
CC1CN(N)/C1=C\F -> CC1[CH-]N([NH3+])/C1=C\F | 71.3 ± 0.6 | +70.0 ± 0.6
CN(C)C(S)/C=C/N -> C[NH+](C)C([S-])/C=C/N | 27.4 ± 0.6 | +14.9 ± 0.6
CN(C)C(S)/C=C/N -> CN(C)[C@H]1S[C@@H]1CN | 62.6 ± 0.6 | -2.6 ± 0.6
CN(C)C(S)/C=C/N -> CN(C)C(S)CC=N | 67.1 ± 0.6 | +1.5 ± 0.6
CN(C)C(S)/C=C/N -> CNC.N=C/C=C\S | 78.8 ± 0.6 | +17.7 ± 0.6
C[BH-](C)[OH+]CC=O -> CB(C)OCC=O.[H][H] | 26.9 ± 0.5 | -17.8 ± 0.5
C[BH-](C)[OH+]CC=O -> C.CBOCC=O | 31.3 ± 0.5 | -23.3 ± 0.5
C[BH-](C)[OH+]CC=O -> CB(C)O.CC=O | 65.5 ± 0.5 | -44.6 ± 0.5
C[BH-](C)[OH+]CC=O -> C[BH-](C)[OH+]/C=C/O | 73.7 ± 0.5 | +13.7 ± 0.5
Cc1n/c(=N/S)oo1 -> C/C([O-])=N/C(=O)N=[SH+] | 14.6 ± 2.1 | +3.7 ± 2.1
CC1(C#N)C=CN1 -> C/C(C#N)=C/C=N | 28.1 ± 0.5 | -21.3 ± 0.5
CC1(C#N)C=CN1 -> C#N.CC1=CC=N1 | 76.3 ± 0.5 | +51.4 ± 0.5
CC1(C#N)C=CN1 -> CC12C=CN1C2=N | 86.3 ± 0.5 | +39.4 ± 0.5
C=C=N/C(SF)=C(/N)OC -> CCC#[N+]/C(SF)=C(/N)[O-] | 53.8 ± 0.7 | -23.6 ± 0.7